Computed reactions, easiest found (electronic energies, gas phase; reactants and products apart; closed-shell steps only; machine-learned potential)

# C[C@@H]1CNCS[C@@]1(C)N
  C=NC[C@@H](C)[C@](C)(N)S   activation energy 196 ± 3 kJ/mol, energy change +77 ± 3 kJ/mol
  C=C(N)C(C)CNCS   activation energy 208 ± 3 kJ/mol, energy change +76 ± 3 kJ/mol
  CC(=N)C(C)CNCS   activation energy 208 ± 3 kJ/mol, energy change +62 ± 3 kJ/mol
  C/C(N)=C(/C)CNCS   activation energy 236 ± 3 kJ/mol, energy change +74 ± 3 kJ/mol
  C.CC1CNCSC1=N   activation energy 350 ± 9 kJ/mol, energy change +56 ± 3 kJ/mol  (loss of methane)
  C=NCSC(C)(N)CC   activation energy 457 ± 3 kJ/mol, energy change +78 ± 3 kJ/mol

* * *

# C[C@@H]1C[C@@H](Cl)N=N[SiH2]1
  CC1CC=NN=[SiH]1.Cl   activation energy 209 ± 9 kJ/mol, energy change +114 ± 2 kJ/mol  (loss of hydrogen chloride)
  C[C@@H]1C[C@@H](Cl)N=[NH+][SiH-]1   activation energy 229 ± 2 kJ/mol, energy change +47 ± 9 kJ/mol  ([1,2] hydrogen shift)
  CC([SiH3])CC(Cl)=[N+]=[N-]   activation energy 232 ± 2 kJ/mol, energy change +100 ± 2 kJ/mol
  CC1CC=NN(Cl)[SiH2]1   activation energy 242 ± 9 kJ/mol, energy change +33 ± 2 kJ/mol  ([1,3] shift of a group)

* * *

# CC/C=C1\OCC=CN1C
  C=C/C=[N+](C)\C([O-])=C\CC   activation energy 126 ± 3 kJ/mol, energy change +93 ± 3 kJ/mol  (ring opening)
  C=C/C=N/C.CCC=C=O   activation energy 164 ± 3 kJ/mol, energy change +88 ± 3 kJ/mol  (retro-[4+2] cycloaddition)
  CC/C=C\N(C)/C=C\C=O   activation energy 315 ± 3 kJ/mol, energy change +12 ± 3 kJ/mol

* * *

# BrCC1C=N1.CCN=S
  C/C=N/S[C@@H]1N[C@H]1CBr   activation energy 33 ± 9 kJ/mol, energy change -217 ± 9 kJ/mol  (addition)
  C/C=N/S[C@@H]1N[C@@H]1CBr   activation energy 52 ± 9 kJ/mol, energy change -209 ± 9 kJ/mol  (addition)
  C/C=N\S[C@@H]1N[C@H]1CBr   activation energy 53 ± 9 kJ/mol, energy change -220 ± 9 kJ/mol  (addition)
  CCN1SN=CC1CBr   activation energy 116 ± 9 kJ/mol, energy change -287 ± 9 kJ/mol
  CCN(S)N1C=C1CBr   activation energy 145 ± 9 kJ/mol, energy change +57 ± 9 kJ/mol  (addition)

* * *

# [BH3-][O+](COc1ccccc1)C(=O)OC
  C=O.[BH3-]O/C(Oc1ccccc1)=[O+]/C   activation energy 256 ± 4 kJ/mol, energy change +59 ± 4 kJ/mol  (loss of formaldehyde)

* * *

# C=CNC(=O)O.NC1PC12CC2
  C[C@@H](NC(=O)O)N[C@@H]1PC12CC2   activation energy 209 ± 4 kJ/mol, energy change -84 ± 4 kJ/mol  (addition)

* * *

# C=CC=C=CN.N#C[Si](O)(F)Cl
  N/C=C1/C=CCC([Si](O)(F)Cl)=N1   activation energy 76 ± 4 kJ/mol, energy change -190 ± 4 kJ/mol  ([4+2] cycloaddition)
  N/C=C1\C=CCN=C1[Si](O)(F)Cl   activation energy 82 ± 4 kJ/mol, energy change -185 ± 4 kJ/mol  ([4+2] cycloaddition)
  C=C/C=C(\CN)O[Si](F)(Cl)C#N   activation energy 191 ± 4 kJ/mol, energy change -102 ± 4 kJ/mol  (addition)

* * *

# CC(C)=NC=O.COCSP
  COCSPO/C=N\C(C)C   activation energy 139 ± 3 kJ/mol, energy change -98 ± 3 kJ/mol  (addition)
  COCSC(C)(C)N(P)C=O   activation energy 145 ± 3 kJ/mol, energy change -54 ± 3 kJ/mol
  CC(C)(COCSP)/N=C\O   activation energy 194 ± 3 kJ/mol, energy change -48 ± 3 kJ/mol  (addition)
  COC(SP)C(C)(C)/N=C\O   activation energy 205 ± 3 kJ/mol, energy change -64 ± 3 kJ/mol  (addition)
  CC(C)/N=C\OCOCSP   activation energy 254 ± 3 kJ/mol, energy change -24 ± 3 kJ/mol  (addition)